Hydrogen shift, calculated (gas phase, electronic energies; closed-shell steps only; machine-learned potential, ±2 kJ/mol)

(barrier, reaction energy; kJ/mol)
- C=C1NC(=O)C(C#N)[SiH2]1 → C=C1[NH2+]C([O-])=C(C#N)[SiH2]1: 288, 119
- CCNC1=C(C)OCC1N → CCNC1=C(C)[OH+]C[C-]1N: 353, 318
- N#[N+]c1cccc(O)c1 → N#[N+]C1=CC=CC(=O)C1: 328, 110
- C#CCc1cccc([N+]#N)c1 → C#C/C=C1/C=CC=C([N+]#N)C1: 392, 86
- C[C@H]1C=C(N)N(C)[C@@H]1SN → CC1C[C-](N)[N+](C)=C1SN: 239, 105
- O/C=C1\BOCC1 → O/C=C1\[BH2-][O+]=CC1: 289, 165
- C=C1OCCN1CF → C=C1O[CH-]C[NH+]1CF: 367, 346
- C/C=C1\CC=CSC1 → C/C=C1/[CH-][S+]=CCC1: 221, 113
- CC1=NC=CCC1=O → Cc1ncccc1O: 236, -85
- CSC1=CCC(C)S1 → CSC1=C[CH-]C(C)[SH+]1: 263, 221
- CSCN1CSC=N1 → CSC[N+]1=CSC[N-]1: 261, 97